Hydrogen shift, carried by another molecule: 4 computed examples (gas phase, no zero-point energy; relative to separate molecules; from a machine-learned potential, ±0.8 kcal/mol)

(barrier; kcal/mol)
OCC1=COC1.SC1=NCNO1 | OCC1=COC1.S=C1NCNO1 | 23.0
O=C1COON1.O[C@@H]1N[C@H]1CCl | OC1=NOOC1.O[C@@H]1N[C@H]1CCl | 32.9
C/C(F)=C1\NS1.O[SiH2]S | CC(F)C1=NS1.O[SiH2]S | 51.8
N#C/C=N\CO.N=C1CSC1F | N=C1CSC1F.N=C=C=NCO | 52.9